Calculated relative energies of isomers, kcal/mol (electronic energies, gas phase; best shapes found; machine-learned potential)

C=C1S[C@H]2[SiH2]SC=C2C[C@H]1N  0
C=C1SC([SiH3])=C(C=S)CC1N  32 ± 1
C=C1SC(=[SiH2])/C(=C\S)CC1N  58 ± 1

---

CBNC(C)(F)CC  0
C[BH-](C)/[NH+]=C(/C)CF  35 ± 1
C=C(CF)[NH2+][BH-](C)C  42 ± 1
C[BH-]1[NH+](C)C1(C)CF  43 ± 1

---

C=C(C)C1=POCCC1  0
C=C1CCCOPC1=C  13 ± 1
C=CO/P=C(/C)C(=C)C  21 ± 1
C=C(C)C(=P)CCC=O  23 ± 1
C=COPC(=C)C(=C)C  27 ± 1
C=COPC1=C(C)CC1  32 ± 1
C=C(C)C(=C)[P-]/[O+]=C\C  52 ± 2

---

CC(Cl)(CO)CO  0
OCCC(Cl)CO  4 ± 1
OCC(CO)CCl  6 ± 1

---

C/N=C1/CC(OC)CO1  0
C/N=C1\COC(CO)C1  1 ± 1
C/N=C/CC(C=O)OC  13 ± 1

---

CC1=NCN1C  0
C=C1NCN1C  9 ± 1
C=C([NH-])[N+](=C)C  33 ± 1
C=[NH+]C(=C)[N-]C  33 ± 1